Computed barriers and reaction energies (electronic energies, gas phase; reactants and products apart)

N=C[C@:1]1(C=C=S)[C@H](O)N[O:2]1>>N=C/[C:1](=C/C#[S+])C(O)N[O-:2]
broken C1–O2
ΔE 51 ± 9 kJ/mol, barrier 145 ± 9 kJ/mol

S=C=C[C@:2]1(C=[NH:1])ON[C@H:3]1[OH:4]>>S=C=C/[C:2](=C\[NH2:1])ON[CH:3]=[O:4]
broken C2–C3, O4–H5; formed N1–H5
ΔE -74 ± 3 kJ/mol, barrier 173 ± 3 kJ/mol

O[C@H:4]1[C@@:2](C=C=S)(C=[NH:1])O[NH:3]1>>O/[CH:4]=[N:3]/O/[C:2](C=C=S)=C\[NH2:1]
broken C2–C4, N3–H5; formed N1–H5
ΔE -58 ± 3 kJ/mol, barrier 190 ± 3 kJ/mol


C=C=C(SC)[C:1](C)([Br:2])[NH:3]C#N>>C=C=C(SC)/[C:1](C)=[N:3]/C#N.[BrH:2]
broken C1–Br2, N3–H4; formed Br2–H4
ΔE 52 ± 3 kJ/mol, barrier 105 ± 3 kJ/mol

C=[C:1]=C(SC)[C:2](C)(Br)[NH:3]C#[N:4]>>C=[C:1](/C(SC)=[C:2](/C)Br)[N:4]=C=[NH:3]
broken C2–N3; formed C1–N4
ΔE -40 ± 3 kJ/mol, barrier 171 ± 3 kJ/mol

C=C=C(SC)[C:1](Br)([CH3:2])[NH:3]C#[N:4]>>C(=[NH:3])=[NH:4].C=C=C(SC)[C:1](Br)=[CH2:2]
broken C1–N3, C2–H5; formed N4–H5
ΔE 103 ± 3 kJ/mol, barrier 245 ± 3 kJ/mol

CC(Br)(NC#N)C(S[CH3:3])=[C:2]=[CH2:1]>>CC(Br)(NC#N)C1=[CH:2][CH2:1][CH2:3]S1
broken C3–H4; formed C1–C3, C2–H4
ΔE -133 ± 3 kJ/mol, barrier 400 ± 3 kJ/mol


C[C:4](C)=[CH:5]NS.Cl[N:3]1C(=[NH:1])[O:2]1>>C[C:4]1(C)[O:2]/C(=[N:3]/Cl)[NH:1][CH:5]1NS
broken O2–N3; formed N1–C5, O2–C4
ΔE -388 ± 3 kJ/mol, barrier 13 ± 9 kJ/mol

CC(C)=C[NH:3]S.N=[C:1]1N(Cl)[O:2]1>>CC(C)=C[N:3](S)[C:1](=N)N(Cl)[OH:2]
broken C1–O2, N3–H4; formed C1–N3, O2–H4
ΔE -156 ± 3 kJ/mol, barrier 111 ± 3 kJ/mol

C[C:3](C)=C[NH:4]S.ClN1O[C:2]1=[NH:1]>>C[C:3](C)(/C=[N:4]/S)[NH:1][CH:2]1ON1Cl
broken N4–H5; formed N1–C3, C2–H5
ΔE -116 ± 3 kJ/mol, barrier 172 ± 3 kJ/mol


CO/C(=N/C(C)=[NH:1])C(C)=[C:2]=S>>COc1nc(C)[nH:1][c:2](=S)c1C
formed N1–C2
ΔE -198 ± 3 kJ/mol, barrier 63 ± 3 kJ/mol

CO/C(=N/C(C)=[NH:1])[C:2](=C=S)[CH3:3]>>COC(/N=C(/C)[NH:1][CH3:3])=[C:2]=C=S
broken C2–C3; formed N1–C3
ΔE 36 ± 3 kJ/mol, barrier 333 ± 3 kJ/mol


CNC[S:1][CH2:2][NH2:3]>>CNC[SH:1].[CH2:2]=[NH:3]
broken S1–C2, N3–H4; formed S1–H4
ΔE 93 ± 2 kJ/mol, barrier 214 ± 2 kJ/mol

C[NH:1]C[S:2][CH2:3]N>>C[NH+:1](C[S-:2])[CH2:3]N
broken S2–C3; formed N1–C3
ΔE 79 ± 2 kJ/mol, barrier 218 ± 2 kJ/mol

CN[CH2:1][S:2]C[NH2:3]>>CN[CH2:1][NH2+:3]C[S-:2]
broken C1–S2; formed C1–N3
ΔE 105 ± 2 kJ/mol, barrier 232 ± 2 kJ/mol

CN[CH2:1][S:2][CH2:3]N>>CN[CH3:1].N[CH:3]=[S:2]
broken C1–S2, C3–H4; formed C1–H4
ΔE 30 ± 2 kJ/mol, barrier 235 ± 2 kJ/mol

CN[CH2:1][S:2][CH2:3]N>>CN[CH:1]=[S:2].N[CH3:3]
broken C1–H4, S2–C3; formed C3–H4
ΔE 19 ± 2 kJ/mol, barrier 256 ± 2 kJ/mol


C(C1=[CH:2]C1)#[CH:1].CC1(PO)[CH:3]=[N:4]1>>C[C@@]1(PO)[C@H:3]2[C@@H:2]3CC3=C=[CH:1][N:4]12
formed C1–N4, C2–C3
ΔE -139 ± 3 kJ/mol, barrier 92 ± 3 kJ/mol

C(C1=[CH:2]C1)#[CH:1].CC1(PO)[CH:3]=[N:4]1>>C[C@@]1(PO)[C@H:3]2[CH:1]=C=C3C[C@H:2]3[N:4]12
formed C1–C3, C2–N4
ΔE -149 ± 3 kJ/mol, barrier 98 ± 3 kJ/mol

C(C1=[CH:2]C1)#[CH:1].CC1(PO)[CH:3]=[N:4]1>>C[C@@]1(PO)[C@@H:3]2[CH:1]=C=C3C[C@@H:2]3[N:4]12
formed C1–C3, C2–N4
ΔE -132 ± 3 kJ/mol, barrier 108 ± 3 kJ/mol